[4+2] cycloaddition, calculated (gas phase, no zero-point energy; relative to separate molecules; closed-shell steps only; from a machine-learned potential, ±0.03 eV)

barrier, reaction energy in eV
C#CC1=CC1F.N#CN=C=O → O=C1C=C(C2=CC2F)N=C=N1: 1.00, -0.83
C=C=C=C=NO.CS/C=C/CO → C=C1C#CN(O)[C@H](SC)[C@H]1CO: 1.03, -0.07
C#CC1=CC1F.N#CN=C=O → O=C1N=C=NC=C1C1=CC1F: 1.12, -0.87
Clc1cccnc1.N#CN=N → N=NC1=N[C@]2(Cl)C=C[C@H]1N=C2: 1.62, +0.33
Clc1cccnc1.N#CN=N → N=NC1=N[C@H]2C=C[C@]1(Cl)C=N2: 1.68, +0.39
Clc1cccnc1.N#CN=N → ClC1=CN=C[C@H]2N=C=NN[C@@H]12: 2.42, +1.51